Isomers, calculated energies in kcal/mol (electronic energies, gas phase; best shapes found; from a machine-learned potential)

isomer,energy
O=C1CC=C=CC1,0.0
O=C1CC=C2CC12,8.4 ± 0.3
OC1=CC=C=CC1,11.1 ± 0.3

isomer,energy
CC(C)C(C)(Br)SSC(=O)Cl,0.0
CC(C)[C@@]1(Br)C[C@@](O)(Cl)SS1,6.7 ± 0.8
CC1(C)[C@@](O)(Cl)SS[C@]1(C)Br,9.2 ± 0.8

isomer,energy
[SiH3]C1=NNCC1,0.0
[SiH3]N1C=CCN1,2.8 ± 0.4
[SiH3][C-]1CCN=[NH+]1,20.1 ± 0.4
C/C=C(/[SiH3])N=N,21.6 ± 0.4
[SiH3]C1C[CH-][NH+]=N1,27.4 ± 0.4
[C-]#[N+]NCC[SiH3],31.7 ± 0.4
[SiH2]=C1CCNN1,32.9 ± 0.5
[SiH3]C1=CC[NH2+][N-]1,38.2 ± 0.4
C=[NH+][N-]C(=C)[SiH3],38.8 ± 0.4

isomer,energy
C=CC/C(=N\O)c1ccc(F)cc1,0.0
C[C@@H]1C[C@@]1(N=O)c1ccc(F)cc1,20.3 ± 0.9
O/N=C1\C[C@@H]2C[C@@H]3C=C1[C@H]2C=C3F,31.9 ± 0.9

isomer,energy
NC1=NNCC1,0.0
N=C1CCNN1,6.3 ± 0.4
NC1CCN=N1,7.1 ± 0.4
CCNN=C=N,24.5 ± 0.4
NC1C[CH-][NH+]=N1,29.2 ± 0.4
NC1=CC[NH2+][N-]1,38.8 ± 0.4
N[C@@]12C[C@@H]1NN2,50.8 ± 0.4

isomer,energy
C=C(Cl)SC/C=N\N,0.0
C=C(Cl)SC/C=N/N,1.2 ± 0.6
C=CN(N)CC(=S)Cl,6.7 ± 0.6
C=CN(N)/C=C(/S)Cl,15.3 ± 0.6
C=CN([NH-])CC(=[SH+])Cl,47.1 ± 2.1

isomer,energy
ON1CCC/C1=C\F,0.0
C=CC/C(CF)=N/O,1.0 ± 0.6
C=C/C=C(\CF)NO,9.7 ± 0.6
C[C@@H]1C[C@@]1(CF)N=O,17.6 ± 0.6
C=CCC(CF)N=O,17.8 ± 0.6

isomer,energy
CO[C@@H]1C[C@](C)(Cl)C(=N)CS1,0.0
COC1=C[C@@](C)(Cl)[C@@H](N)CS1,2.5 ± 0.8
COC(=S)CC(C)(Cl)C(C)=N,3.0 ± 0.8
C=C(N)C(C)(Cl)CC(=S)OC,4.4 ± 0.8

isomer,energy
C=CNBC(N)=O,0.0
CC1NBC(=N)O1,3.8 ± 0.5
NC(=O)B1CCN1,4.0 ± 0.5
N=C1BNCCO1,8.8 ± 0.5
C=CNBC(=N)O,9.7 ± 0.5
NC(=O)[BH-]1CC=[NH+]1,22.7 ± 0.5
C/C=[NH+]\[BH-]1OC1=N,34.1 ± 0.5
NC1=[O+]CC=N[BH2-]1,37.7 ± 0.5

isomer,energy
CNC(=O)CCl,0.0
C/N=C(/O)CCl,16.5 ± 0.4
CN1CC1(O)Cl,41.7 ± 0.4